Computed reactant, transition state and product (gas phase, no zero-point energy; ±0.6 kcal/mol)

C=C(CN)SC1OCN1C → C=C(CN)S/C=N\C.C=O (retro-[2+2] cycloaddition)

22
reactant, positions in Å
C 0.073 -2.003 -1.377
C 0.396 -1.705 -0.114
C 0.472 -2.744 0.979
N -0.577 -2.664 1.990
S 0.733 -0.063 0.442
C -0.390 0.859 -0.672
O 0.140 1.131 -1.966
C 0.327 2.496 -1.565
N -0.506 2.281 -0.386
C -0.069 2.827 0.881
H -0.163 -3.028 -1.632
H 0.050 -1.265 -2.165
H 0.431 -3.728 0.514
H 1.434 -2.669 1.487
H -0.537 -1.765 2.454
H -1.483 -2.711 1.539
H -1.315 0.284 -0.721
H 1.378 2.710 -1.335
H -0.067 3.197 -2.298
H 0.974 2.588 1.118
H -0.704 2.446 1.679
H -0.179 3.909 0.849

22
transition state, 32.5 kcal/mol above the reactant
C 0.179 -1.971 -1.188
C 0.203 -1.767 0.131
C 0.036 -2.847 1.172
N -1.127 -2.723 2.038
S 0.509 -0.156 0.815
C -0.202 0.825 -0.403
O 0.390 1.277 -2.332
C 0.110 2.493 -1.777
N -0.160 2.160 -0.339
C 0.604 2.836 0.685
H -0.015 -2.970 -1.557
H 0.352 -1.180 -1.908
H -0.013 -3.801 0.649
H 0.924 -2.879 1.806
H -1.063 -1.890 2.606
H -1.969 -2.639 1.484
H -0.915 0.335 -1.043
H 0.947 3.215 -1.740
H -0.754 2.998 -2.231
H 1.671 2.610 0.592
H 0.256 2.549 1.676
H 0.459 3.907 0.566

22
product, -4.5 kcal/mol relative to the reactant
C 0.809 -1.869 -0.966
C 0.530 -1.730 0.332
C 0.124 -2.880 1.222
N -1.262 -2.855 1.672
S 0.584 -0.174 1.175
C -0.029 0.914 -0.072
O -0.718 1.379 -3.073
C -0.635 2.530 -2.717
N 0.022 2.178 -0.036
C 0.655 2.809 1.109
H 0.730 -2.846 -1.424
H 1.105 -1.044 -1.596
H 0.298 -3.808 0.678
H 0.764 -2.903 2.105
H -1.436 -2.019 2.215
H -1.879 -2.810 0.870
H -0.488 0.413 -0.921
H 0.315 3.079 -2.757
H -1.506 3.087 -2.349
H 1.585 2.301 1.382
H -0.015 2.779 1.971
H 0.869 3.849 0.879

Bond lengths, start to saddle to product (Å; atoms in order): C6–O7 1.42, 2.07, 3.11; C8–N9 1.46, 1.50, 2.78


CC1=CCNCO1 → C=CC(C)=O.C=N (retro-[4+2] cycloaddition)

16
reactant, positions in Å
C 0.320 1.331 1.868
C 0.115 0.467 0.672
C -1.066 0.022 0.226
C -1.183 -0.748 -1.058
N 0.073 -0.735 -1.809
C 1.182 -0.870 -0.922
O 1.296 0.183 0.048
H -0.632 1.573 2.332
H 0.818 2.254 1.576
H 0.959 0.830 2.594
H -1.956 0.265 0.790
H -1.469 -1.786 -0.875
H -1.960 -0.319 -1.690
H 0.159 0.135 -2.318
H 1.078 -1.813 -0.380
H 2.120 -0.851 -1.469

16
transition state, 37.2 kcal/mol above the reactant
C 0.257 1.219 1.993
C 0.059 0.118 0.981
C -1.150 0.063 0.235
C -1.265 -0.910 -0.755
N 0.065 -0.388 -1.978
C 1.244 -0.761 -1.618
O 0.995 -0.677 0.756
H -0.683 1.691 2.272
H 0.921 1.977 1.577
H 0.739 0.810 2.879
H -1.858 0.877 0.294
H -0.797 -1.870 -0.580
H -2.150 -0.937 -1.373
H -0.026 0.615 -2.111
H 1.415 -1.804 -1.396
H 2.086 -0.082 -1.587

16
product, 20.8 kcal/mol relative to the reactant
C 0.034 1.284 2.190
C -0.166 0.232 1.133
C -1.444 0.300 0.374
C -1.721 -0.566 -0.604
N 0.979 -0.910 -2.765
C 1.769 -1.151 -1.797
O 0.672 -0.620 0.909
H -0.771 1.226 2.923
H -0.015 2.276 1.739
H 0.992 1.143 2.679
H -2.139 1.086 0.638
H -1.011 -1.336 -0.869
H -2.646 -0.510 -1.159
H 1.098 0.049 -3.086
H 1.755 -2.135 -1.341
H 2.466 -0.428 -1.377

Changing bonds at start, saddle and product (Å; atoms numbered as listed): C4–N5 1.46, 1.88, 3.48; C6–O7 1.44, 2.39, 2.97


C=CNC/C(C)=C/CC → C=C(C)C(CC)CC=N ([3,3] sigmatropic shift)

24
reactant, positions in Å
C -1.831 2.887 1.468
C -0.899 2.514 0.584
N -1.122 2.128 -0.729
C -0.196 1.158 -1.303
C -0.122 -0.152 -0.558
C -1.427 -0.877 -0.425
C 1.046 -0.562 -0.050
C 1.337 -1.821 0.706
C 2.436 -2.641 0.034
H -2.885 2.865 1.228
H -1.539 3.245 2.442
H 0.151 2.538 0.856
H -2.090 1.933 -0.931
H 0.795 1.613 -1.343
H -0.515 0.987 -2.333
H -1.320 -1.857 0.031
H -2.122 -0.298 0.186
H -1.890 -1.009 -1.407
H 1.908 0.080 -0.213
H 0.439 -2.428 0.813
H 1.658 -1.561 1.717
H 3.359 -2.065 -0.038
H 2.649 -3.548 0.598
H 2.142 -2.927 -0.975

24
transition state, 34.8 kcal/mol above the reactant
C -0.464 1.559 1.184
C -0.334 2.497 0.170
N -0.918 2.354 -1.031
C 0.096 0.973 -1.848
C -0.062 -0.088 -0.941
C -1.260 -0.991 -1.073
C 0.611 0.007 0.284
C 0.539 -1.079 1.325
C 1.460 -2.248 0.980
H -1.380 0.980 1.249
H 0.044 1.721 2.127
H 0.512 3.179 0.200
H -1.759 1.790 -0.923
H 1.041 1.498 -1.870
H -0.404 0.926 -2.805
H -1.001 -2.036 -0.904
H -2.042 -0.738 -0.348
H -1.694 -0.912 -2.069
H 1.554 0.543 0.265
H -0.489 -1.434 1.423
H 0.822 -0.672 2.296
H 2.493 -1.912 0.897
H 1.416 -3.021 1.746
H 1.181 -2.695 0.026

24
product, -7.7 kcal/mol relative to the reactant
C -0.541 1.223 1.064
C -0.708 2.464 0.238
N -1.796 3.004 -0.137
C 0.816 0.196 -2.019
C 0.033 -0.120 -0.985
C -1.281 -0.818 -1.181
C 0.440 0.226 0.427
C 0.585 -1.010 1.319
C 1.584 -2.021 0.779
H -1.515 0.757 1.226
H -0.151 1.507 2.046
H 0.215 2.950 -0.078
H -2.592 2.465 0.209
H 1.763 0.698 -1.872
H 0.530 -0.041 -3.035
H -1.298 -1.778 -0.664
H -2.107 -0.223 -0.789
H -1.467 -0.997 -2.238
H 1.419 0.712 0.371
H -0.393 -1.482 1.448
H 0.895 -0.677 2.313
H 2.562 -1.559 0.641
H 1.701 -2.861 1.462
H 1.268 -2.410 -0.187

Bond lengths, start to saddle to product (Å; atoms in order): N3–C4 1.46, 1.90, 4.27; C1–C7 4.74, 2.09, 1.54